[1,5] hydrogen shift, calculated barrier and reaction energy (electronic energies, gas phase; closed-shell steps only)

(barrier, reaction energy; kcal/mol)
S=N/C=C1\CC2NC2=C=N1 | S/N=C\C1=CC2NC2=C=N1 | 19.8 ± 2.1 | -12.1 ± 2.1
C/C(CO)=C(Cl)\C=C/N | CC(CO)/C(Cl)=C\C=N | 31.9 ± 0.6 | +1.8 ± 0.6
CCSC1=C(OC)C=CC1 | CCSC1=CCC=C1OC | 34.8 ± 0.7 | -1.3 ± 0.7
C=CC(C)C(=C)SOO | C=CC(C)/C(C)=[S+]/O[O-] | 36.8 ± 0.6 | +36.5 ± 0.6
CCC(=C/Cl)/N=C(/C)N | CC/C(CCl)=N/C(C)=N | 37.7 ± 0.6 | +4.4 ± 0.6
CSN(C)C(C)/N=C\N=N | CSN(C)/C(C)=N\C=N/N | 37.8 ± 0.7 | -18.5 ± 0.7
C=C(C(=S)C(C)=O)N(C)C | C=C(/C(S)=C(\C)[O-])[N+](=C)C | 45.6 ± 0.7 | +34.3 ± 0.7
C=C(C=S)C(C)OC | C=[O+]C(C)/C(C)=C\[S-] | 49.4 ± 2.1 | +44.3 ± 2.1
C#C/C(N)=C(\C)Cl | C=C=C(N)C(=C)Cl | 49.8 ± 0.5 | +5.4 ± 0.5
CC1=CCN(C)C(C)=C1 | CC1=CC(C)N(C)C=C1 | 52.4 ± 0.6 | +0.5 ± 0.6
ClC[SiH2]c1cn[nH]n1 | ClC[SiH2]c1c[nH]nn1 | 54.0 ± 0.6 | +3.0 ± 0.6
C=C(C#CO)C(C)CC | CCC(C)C(C)=C=C=O | 59.5 ± 0.4 | -18.2 ± 0.4
C[C@@H]1C[C@H]1C#CN=O | CC1CC1=C=C=NO | 62.5 ± 0.6 | 0.0 ± 0.6
OC1C=C/C(=N\[SiH3])CN1 | OC1=CC=C(N[SiH3])CN1 | 72.3 ± 0.6 | -7.1 ± 0.6
C=C1C(C)=C(C)C1CC | CCC1=C(C)C(C)=C1C | 85.4 ± 0.4 | +31.3 ± 0.4
N#CC#CC1=NC1 | N#CC=C=C1C=N1 | 91.8 ± 0.5 | +8.6 ± 0.5